Computed reactant, transition state and product (gas phase, electronic energies; ±0.03 eV)

CC(O)CCC(N)N → CC(O)CCC=N.N (loss of ammonia)

Reactant (Å):
C -0.705 -2.893 -0.890
C -0.924 -1.392 -0.859
O -2.225 -1.077 -0.365
C 0.071 -0.693 0.045
C -0.108 0.817 0.071
C 0.920 1.534 0.938
N 0.641 2.959 1.134
N 2.244 1.327 0.381
H -1.436 -3.381 -1.535
H -0.802 -3.304 0.115
H 0.289 -3.128 -1.270
H -0.818 -0.990 -1.875
H -2.870 -1.544 -0.900
H 1.081 -0.936 -0.283
H -0.048 -1.094 1.056
H -0.033 1.218 -0.948
H -1.108 1.061 0.429
H 0.913 1.084 1.934
H -0.234 3.077 1.632
H 0.520 3.407 0.232
H 2.910 1.884 0.901
H 2.264 1.669 -0.574

Transition state (Å), 2.50 eV above it:
C -0.760 -2.857 -1.094
C -0.922 -1.353 -0.987
O -2.227 -1.014 -0.515
C 0.067 -0.746 -0.013
C -0.053 0.767 0.090
C 0.970 1.323 1.059
N 0.844 2.901 1.149
N 2.347 1.264 0.747
H -1.493 -3.281 -1.783
H -0.896 -3.318 -0.117
H 0.233 -3.110 -1.465
H -0.769 -0.900 -1.974
H -2.870 -1.447 -1.078
H 1.080 -1.009 -0.322
H -0.097 -1.196 0.970
H 0.119 1.217 -0.894
H -1.066 1.026 0.404
H 0.744 0.996 2.081
H 0.518 3.295 2.028
H 0.335 3.306 0.369
H 1.977 2.749 0.942
H 2.462 0.995 -0.228

Product (Å), at 0.47 eV:
C -1.001 -3.167 -0.977
C -0.903 -1.654 -0.972
O -2.107 -1.065 -0.487
C 0.207 -1.159 -0.066
C 0.379 0.357 -0.123
C 1.389 0.839 0.869
N 0.238 3.972 1.320
N 2.468 1.475 0.634
H -1.831 -3.500 -1.602
H -1.163 -3.535 0.035
H -0.086 -3.612 -1.370
H -0.711 -1.299 -1.992
H -2.832 -1.354 -1.044
H 1.140 -1.650 -0.347
H -0.031 -1.467 0.955
H 0.677 0.669 -1.127
H -0.577 0.831 0.103
H 1.165 0.624 1.914
H 0.161 4.549 2.146
H 0.240 4.602 0.530
H 1.149 3.533 1.348
H 2.570 1.621 -0.372

Changing bonds at start, saddle and product (Å; atoms numbered as listed): C6–N7 1.47, 1.59, 3.37; N8–H21 1.01, 1.54, 2.55; N7–H21 2.52, 1.16, 1.01


C/C(=C(/Br)C=O)N(P)S → C=C(/C(Br)=C\O)N(P)S ([1,5] hydrogen shift)

Reactant (Å):
C -0.442 1.256 -0.571
C 0.198 0.064 0.071
C 1.151 -0.689 -0.517
Br 1.911 -2.171 0.376
C 1.710 -0.500 -1.878
O 1.500 0.451 -2.593
N -0.268 -0.286 1.369
P -1.489 -1.492 1.560
S -0.245 0.935 2.546
H 0.011 2.172 -0.190
H -0.319 1.245 -1.647
H -1.502 1.272 -0.313
H 2.373 -1.318 -2.201
H -2.432 -1.031 0.597
H -0.943 -2.445 0.672
H -1.360 1.624 2.226

Transition state (Å), 1.22 eV above it:
C 0.217 1.509 -0.362
C 0.329 0.241 0.250
C 1.184 -0.702 -0.375
Br 1.877 -2.198 0.547
C 1.335 -0.650 -1.757
O 0.948 0.327 -2.486
N -0.489 -0.151 1.288
P -1.233 -1.736 1.493
S -1.141 1.000 2.353
H 1.151 2.042 -0.518
H 0.334 1.027 -1.643
H -0.603 2.140 -0.048
H 1.747 -1.521 -2.263
H -2.541 -1.305 1.142
H -0.975 -2.207 0.186
H -2.287 1.273 1.698

Product (Å), at 0.26 eV:
C 0.402 1.648 0.096
C 0.301 0.335 0.364
C 1.082 -0.641 -0.414
Br 2.257 -1.771 0.550
C 1.031 -0.757 -1.746
O 0.240 -0.027 -2.562
N -0.520 -0.205 1.379
P -1.509 -1.611 1.136
S -1.063 0.818 2.619
H 1.125 1.986 -0.629
H -0.236 0.617 -2.022
H -0.177 2.383 0.634
H 1.630 -1.480 -2.280
H -2.113 -1.254 -0.101
H -0.546 -2.427 0.506
H -2.051 1.474 1.975

Bond lengths, start to saddle to product (Å; atoms in order): C1–H11 1.08, 1.37, 2.44; O6–H11 2.20, 1.26, 0.97


CO[C@@H](O)O[C@]1(F)O[C@@H](C)S1 → COC=O.C[C@@H]1O[C@](O)(F)S1

Reactant (Å):
C -1.060 0.845 2.180
O -0.357 1.850 1.459
C -0.784 2.048 0.180
O -0.629 3.386 -0.088
O 0.041 1.383 -0.803
C -0.072 0.040 -0.960
F -1.397 -0.301 -0.986
O 0.568 -0.740 0.000
C 1.492 -1.437 -0.854
C 1.311 -2.925 -0.795
S 0.876 -0.598 -2.364
H -0.796 -0.152 1.833
H -0.764 0.957 3.217
H -2.138 0.994 2.095
H -1.810 1.701 0.047
H -0.512 3.480 -1.036
H 2.508 -1.125 -0.621
H 0.284 -3.188 -1.036
H 1.551 -3.281 0.206
H 1.981 -3.408 -1.505

Transition state (Å), 1.13 eV above it:
C -1.090 1.373 2.868
O -0.790 2.467 1.970
C -0.948 2.249 0.723
O -0.712 3.231 -0.063
O 0.540 1.270 -0.620
C 0.317 0.077 -1.006
F -1.105 -0.194 -0.934
O 0.932 -0.967 -0.283
C 1.494 -1.714 -1.371
C 0.936 -3.107 -1.471
S 0.935 -0.536 -2.648
H -0.144 0.942 3.174
H -1.613 1.807 3.711
H -1.704 0.631 2.365
H -1.410 1.332 0.380
H -0.334 2.741 -0.849
H 2.579 -1.716 -1.283
H -0.145 -3.070 -1.580
H 1.192 -3.674 -0.576
H 1.363 -3.614 -2.337

Product (Å), at -0.48 eV:
C -1.355 0.595 3.311
O -0.975 1.826 2.684
C -0.469 1.710 1.462
O -0.092 2.668 0.839
O 0.743 1.900 -1.677
C 0.254 0.655 -1.746
F -1.100 0.689 -1.516
O 0.808 -0.268 -0.843
C 1.310 -1.229 -1.789
C 0.708 -2.591 -1.600
S 0.713 -0.272 -3.233
H -0.475 0.080 3.687
H -2.004 0.865 4.134
H -1.895 -0.043 2.614
H -0.427 0.684 1.075
H 0.463 2.291 -0.823
H 2.397 -1.244 -1.751
H -0.377 -2.529 -1.645
H 1.009 -2.997 -0.635
H 1.059 -3.261 -2.383

Changing bonds at start, saddle and product (Å; atoms numbered as listed): C3–O5 1.45, 2.23, 3.37; O4–H16 0.96, 1.00, 1.79; O5–H16 2.18, 1.73, 0.98